[R]C1CCC1=O: calculated barriers against R (gas phase, no zero-point energy; closed-shell steps only; lowest routes found; from a machine-learned potential)

R = silyl: O=C1CCC1[SiH3] → OC1=CCC1[SiH3]

| R | barrier (kJ/mol) | reaction energy (kJ/mol) |
|---|---|---|
| ethyl | 336 ± 1 | 62 ± 1 |
| trifluoromethoxy | 338 ± 3 | 45 ± 3 |
| methyl | 337 ± 1 | 62 ± 1 |
| 2-oxopropyl | 342 ± 2 | 64 ± 2 |
| chloromethyl | 343 ± 2 | 54 ± 2 |
| 2-furyl | 341 ± 2 | 59 ± 2 |
| tert-butyl | 335 ± 2 | 62 ± 2 |
| methylthio | 346 ± 2 | 63 ± 2 |
| ethynyl | 339 ± 1 | 59 ± 1 |
| mercapto | 347 ± 2 | 58 ± 2 |
| methoxymethyl | 346 ± 1 | 61 ± 1 |
| isopropyl | 336 ± 1 | 62 ± 1 |
| H | 338 ± 1 | 61 ± 1 |
| cyano | 344 ± 2 | 54 ± 2 |
| 2-hydroxyethyl | 351 ± 1 | 55 ± 1 |
| cyclopropyl | 337 ± 1 | 59 ± 1 |
| chloro | 344 ± 2 | 51 ± 2 |
| amino | 343 ± 2 | 58 ± 2 |
| 4-aminophenyl | 341 ± 4 | 59 ± 4 |
| cyclobutyl | 339 ± 2 | 62 ± 2 |
| fluoromethyl | 346 ± 2 | 63 ± 2 |
| fluoro | 345 ± 2 | 48 ± 2 |
| acetamido | 339 ± 3 | 63 ± 3 |
| bromo | 338 ± 2 | 50 ± 2 |
| silyl | 344 ± 2 | 67 ± 2 |
| carboxymethyl | 342 ± 2 | 44 ± 2 |
| 4-cyanophenyl | 339 ± 4 | 58 ± 4 |
| dimethylphosphino | 344 ± 2 | 68 ± 2 |
| difluoromethyl | 344 ± 2 | 58 ± 2 |
| methylsulfonyl | 229 ± 3 | 51 ± 3 |
| dihydroxyboryl | 348 ± 2 | 74 ± 2 |
| trifluoromethyl | 342 ± 3 | 52 ± 3 |
| methoxycarbonyl | 342 ± 2 | 56 ± 2 |
| oxiranyl | 337 ± 1 | 57 ± 1 |
| formyl | 344 ± 1 | 62 ± 1 |
| cyanomethyl | 349 ± 2 | 62 ± 2 |
| propargyl | 337 ± 1 | 59 ± 1 |